[R]C(C=C)OC(C)=N: calculated barriers for 5 substituents R (gas phase, electronic energies; products apart; closed-shell steps only; lowest routes found; ±3 kJ/mol)

R = trifluoromethyl: C=CC(OC(C)=N)C(F)(F)F → C=C=CC(F)(F)F.CC(=N)O

barrier, reaction energy (kJ/mol)
R = chloromethyl, 337, 108
R = trifluoromethyl, 365, 105
R = aminomethyl, 335, 106
R = cyclobutyl, 325, 105
R = cyanomethyl, 351, 115